Easiest reactions found, calculated (gas phase, electronic energies; relative to the pair in contact; products in contact; machine-learned potential, ±3 kJ/mol)

COCOCOC.[Cl-]

| product | barrier (kJ/mol) | reaction energy (kJ/mol) | kind |
|---|---|---|---|
| CCl.COCOC[O-] | 179 | 137 | substitution at carbon |
| COCOCCl.C[O-] | 250 | 181 | substitution at carbon |

* * *

COCOCC(=O)O.[Cl-]

| product | barrier (kJ/mol) | reaction energy (kJ/mol) | kind |
|---|---|---|---|
| CCl.O=C(O)COC[O-] | 186 | 148 | substitution at carbon |
| COCOCCl.O=[C-]O | 298 | 234 | substitution at carbon |